Retro-[2+2] cycloaddition, calculated (gas phase, no zero-point energy; products apart; closed-shell steps only; machine-learned potential)

(reaction energy, barrier; eV)
C1OC2(CN2)P1 → C=P.O=C1CN1: +0.48 ± 0.02, 2.39 ± 0.02
O=C[C@H]1CC[C@@H]1[N+](=O)[O-] → C=C.O=C/C=C/[N+](=O)[O-]: +1.18 ± 0.03, 2.60 ± 0.09
C=C1N[C@H]2OC[C@@]12CC → C=C=N.CCC1=COC1: +1.37 ± 0.03, 2.72 ± 0.03
CS(=O)(=O)[C@H]1CC[C@@H]1Cl → C=CCl.C=CS(C)(=O)=O: +1.26 ± 0.03, 2.92 ± 0.09
C#CC[C@H]1CC[C@@H]1SC → C#CCC=C.C=CSC: +0.97 ± 0.03, 3.17 ± 0.09
C=CC[C@H]1CC[C@@H]1O → C=CCC=C.C=CO: +0.94 ± 0.01, 3.21 ± 0.09